Calculated barriers (electronic energies, gas phase; closed-shell steps only)

Start: C=CCCCCNC(C)=O
→ C=CCCCC/N=C(\C)O: barrier 194 ± 3 kJ/mol
→ C=CCCCCNC(=C)O: barrier 278 ± 3 kJ/mol
→ CC(=O)N1CCCCCC1: barrier 320 ± 3 kJ/mol
→ C=C=O.C=CCCCCN: barrier 322 ± 3 kJ/mol
→ C.C=CCCCCN=C=O: barrier 361 ± 3 kJ/mol
→ C=CCCC.C=NC(C)=O: barrier 417 ± 3 kJ/mol
→ C=CCCCC(C)=O.C=N: barrier 453 ± 3 kJ/mol

Start: CSCCCO[N+](=O)[O-]
→ CSCCC=O.O=NO: barrier 191 ± 3 kJ/mol
→ C=CCSC.O=[N+]([O-])O: barrier 209 ± 3 kJ/mol
→ CS(=O)CCCON=O: barrier 214 ± 3 kJ/mol
→ CSCCCOON=O: barrier 247 ± 9 kJ/mol

Start: CCCCc1ccccc1
→ C1=CC2C=C(C1)CCCC2: barrier 397 ± 2 kJ/mol
→ C[C@H]1CCC2=CCC=C[C@@H]21: barrier 425 ± 2 kJ/mol

Start: CCC[SiH3]
→ C=CC.[SiH4]: barrier 332 ± 1 kJ/mol
→ C1C[SiH2]C1.[H][H]: barrier 362 ± 1 kJ/mol
→ CC1C[SiH2]1.[H][H]: barrier 399 ± 1 kJ/mol
→ CCC=[SiH2].[H][H]: barrier 399 ± 1 kJ/mol
→ C=C.C[SiH3]: barrier 415 ± 1 kJ/mol
→ CC[SiH2]C: barrier 489 ± 9 kJ/mol

Start: OB(O)CCC[SiH3]
→ CCCB(O)O[SiH3]: barrier 237 ± 2 kJ/mol
→ OB1CCC1.O[SiH3]: barrier 263 ± 2 kJ/mol
→ C=CC[SiH3].OBO: barrier 270 ± 2 kJ/mol
→ CCC[SiH2]B(O)O: barrier 311 ± 2 kJ/mol
→ C=CB(O)O.C[SiH3]: barrier 426 ± 2 kJ/mol
→ C[SiH2]CCB(O)O: barrier 478 ± 9 kJ/mol

Start: CCCC(F)F
→ CC/C=C\F.F: barrier 287 ± 2 kJ/mol
→ CC/C=C/F.F: barrier 288 ± 2 kJ/mol
→ CCC(F)CF: barrier 412 ± 2 kJ/mol
→ C=CF.CCF: barrier 468 ± 2 kJ/mol
→ C/C=C\C(F)F.[H][H]: barrier 527 ± 2 kJ/mol

Start: CP(C)(=O)CCCC(N)=O
→ CP(C)(=O)CCCC(=N)O: barrier 219 ± 3 kJ/mol
→ CP1(C)=CCCC(N)(O)O1: barrier 248 ± 3 kJ/mol
→ C=P(C)(O)CCCC(N)=O: barrier 266 ± 3 kJ/mol
→ CP(C)(O)=CCCC(N)=O: barrier 272 ± 3 kJ/mol
→ CP(C)(=O)CC/C=C(\N)O: barrier 306 ± 3 kJ/mol
→ CP1(C)(O)CC1CC(N)=O: barrier 312 ± 3 kJ/mol
→ CP(C)(=O)CCC=C=O.N: barrier 346 ± 3 kJ/mol
→ CCCP(C)(C)=O.N=C=O: barrier 392 ± 3 kJ/mol
→ C=CC(N)=O.CP(C)(C)=O: barrier 420 ± 9 kJ/mol
→ C.C/[P+]([O-])=C/CCC(N)=O: barrier 429 ± 3 kJ/mol